Loss of hydrogen sulfide: 6 computed examples (electronic energies, gas phase; products apart; closed-shell steps only; ±2 kJ/mol)

(barrier, reaction energy; kJ/mol)
CPCC(O)(O)S>>CPCC(=O)O.S  135  -35
C[C@H](O)[C@@H](S)ON>>C/C(O)=C\ON.S  246  92
CCC(N)(S)/C=C(\N)O>>CCC(=N)/C=C(\N)O.S  128  15
C[C@H](N)[C@@H](N)C(=N)S>>C[C@H](N)[C@@H](N)C#N.S  252  36
CS/C(=C/CCl)CS>>C=C(/C=C/Cl)SC.S  242  82
COCC(N)(O)S>>COCC(N)=O.S  109  -22